Computed reactant, transition state and product (gas phase, electronic energies; ±0.6 kcal/mol)

C/C=C/C/C([SiH3])=C(\N)NO → C/C=C/CC([SiH3])/C(N)=N/O ([1,3] hydrogen shift)

Start (Å)
C -1.727 -1.294 -3.086
C -1.516 -1.386 -1.609
C -1.231 -0.352 -0.818
C -0.996 -0.452 0.662
C 0.399 0.008 1.059
Si 1.707 -1.287 1.059
C 0.591 1.314 1.359
N -0.388 2.288 1.265
N 1.768 1.811 1.948
O 2.334 2.884 1.189
H -1.011 -1.917 -3.623
H -2.723 -1.642 -3.361
H -1.617 -0.269 -3.433
H -1.604 -2.372 -1.160
H -1.125 0.633 -1.268
H -1.154 -1.487 0.971
H -1.734 0.148 1.204
H 3.060 -0.697 1.201
H 1.517 -2.254 2.162
H 1.663 -2.049 -0.206
H -1.028 2.193 0.496
H -0.031 3.224 1.369
H 2.471 1.088 2.026
H 2.493 2.528 0.304

Saddle point (Å), 42 kcal/mol above the start
C -2.270 -1.660 -2.440
C -1.760 -1.561 -1.039
C -1.505 -0.418 -0.400
C -0.936 -0.325 0.987
C 0.524 0.125 1.020
Si 1.783 -1.017 0.309
C 0.829 1.526 0.899
N 0.394 2.458 0.038
N 1.619 1.785 1.928
O 2.434 2.983 1.847
H -1.565 -2.199 -3.074
H -3.214 -2.202 -2.478
H -2.427 -0.671 -2.870
H -1.582 -2.495 -0.514
H -1.689 0.519 -0.922
H -1.006 -1.306 1.460
H -1.535 0.362 1.590
H 3.135 -0.500 0.628
H 1.607 -2.360 0.903
H 1.725 -1.194 -1.164
H 0.019 2.171 -0.844
H 0.764 3.389 0.129
H 1.495 0.583 2.207
H 3.280 2.663 1.514

Product (Å), -17 kcal/mol from the start
C -2.378 -1.472 -2.178
C -1.756 -1.430 -0.819
C -1.395 -0.312 -0.187
C -0.745 -0.291 1.164
C 0.777 -0.001 1.152
Si 1.725 -1.170 0.010
C 1.105 1.436 0.891
N 0.759 1.999 -0.314
N 1.656 2.091 1.852
O 1.900 3.429 1.424
H -1.739 -2.004 -2.885
H -3.333 -1.998 -2.154
H -2.550 -0.467 -2.560
H -1.590 -2.384 -0.326
H -1.562 0.643 -0.674
H -0.891 -1.264 1.637
H -1.228 0.454 1.801
H 3.156 -1.147 0.366
H 1.197 -2.539 0.172
H 1.591 -0.777 -1.409
H 0.714 1.372 -1.097
H 1.191 2.889 -0.498
H 1.159 -0.196 2.156
H 2.358 3.796 2.182

Changing bonds at start, saddle and product (Å; atoms numbered as listed): N9–H23 1.01, 1.24, 2.36; C5–H23 2.53, 1.60, 1.09


CON1C[C@@H](C)C[C@@H]1C → CO.C[C@H]1C[C@H](C)C=N1 (loss of methanol)

Start (Å)
C -1.212 1.368 2.326
O -0.934 0.371 1.366
N 0.244 0.788 0.631
C 1.077 -0.419 0.544
C 0.496 -1.325 -0.567
C -0.131 -2.602 -0.025
C -0.533 -0.418 -1.274
C -0.228 0.990 -0.754
C 0.855 1.692 -1.557
H -1.406 2.331 1.850
H -2.104 1.036 2.852
H -0.383 1.478 3.026
H 1.097 -0.895 1.520
H 2.089 -0.094 0.301
H 1.294 -1.592 -1.263
H 0.608 -3.224 0.480
H -0.915 -2.353 0.690
H -0.574 -3.190 -0.829
H -1.540 -0.710 -0.978
H -0.467 -0.476 -2.360
H -1.114 1.620 -0.706
H 1.144 2.626 -1.079
H 1.745 1.069 -1.657
H 0.488 1.909 -2.560

Saddle point (Å), 54 kcal/mol above the start
C -1.652 1.164 2.662
O -0.687 0.630 1.801
N 0.864 0.963 0.374
C 1.079 -0.381 0.574
C 0.597 -1.218 -0.610
C 0.107 -2.604 -0.234
C -0.480 -0.290 -1.176
C 0.053 1.105 -0.840
C 1.000 1.647 -1.912
H -2.112 2.032 2.178
H -2.449 0.435 2.837
H -1.230 1.477 3.621
H 0.233 -0.458 1.451
H 2.019 -0.619 1.070
H 1.418 -1.312 -1.327
H 0.897 -3.186 0.241
H -0.729 -2.532 0.464
H -0.229 -3.153 -1.113
H -1.418 -0.464 -0.648
H -0.647 -0.428 -2.244
H -0.732 1.836 -0.655
H 1.438 2.590 -1.593
H 1.809 0.943 -2.111
H 0.448 1.806 -2.839

Product (Å), -29 kcal/mol from the start
C -0.425 2.840 2.910
O -1.228 1.759 2.491
N 0.029 0.088 0.508
C 0.723 -0.976 0.430
C 0.675 -1.713 -0.886
C 0.536 -3.221 -0.744
C -0.523 -1.013 -1.541
C -0.623 0.327 -0.796
C 0.090 1.471 -1.500
H -0.195 3.528 2.092
H -0.982 3.390 3.666
H 0.516 2.505 3.354
H -0.704 1.213 1.882
H 1.310 -1.307 1.281
H 1.600 -1.496 -1.431
H 1.391 -3.649 -0.224
H -0.364 -3.474 -0.183
H 0.466 -3.694 -1.723
H -1.421 -1.606 -1.358
H -0.421 -0.884 -2.617
H -1.656 0.617 -0.605
H 0.088 2.363 -0.876
H 1.127 1.206 -1.712
H -0.409 1.703 -2.440

Changing bonds at start, saddle and product (Å; atoms numbered as listed): O2–N3 1.45, 2.13, 2.88; C4–H13 1.09, 1.22, 2.99; O2–H13 2.40, 1.47, 0.97


NP1CC1CF → NPC/C=C/F

Start (Å)
N 0.149 -0.428 2.254
P 0.967 0.196 0.856
C 0.455 -1.107 -0.347
C -0.435 0.097 -0.346
C -0.394 0.995 -1.537
F -0.866 2.258 -1.210
H -0.113 0.318 2.886
H 0.740 -1.069 2.768
H 0.061 -2.017 0.077
H 1.114 -1.243 -1.195
H -1.405 -0.027 0.117
H -1.026 0.616 -2.342
H 0.624 1.109 -1.911

Saddle point (Å), 49 kcal/mol above the start
N 1.424 -0.501 1.976
P 0.527 0.387 0.872
C -0.414 -0.919 -0.082
C -1.287 0.136 -0.630
C -0.547 0.952 -1.494
F -1.032 2.179 -1.815
H 1.681 -0.101 2.862
H 1.877 -1.376 1.770
H -0.900 -1.586 0.626
H 0.154 -1.480 -0.821
H -2.177 0.476 -0.125
H -0.045 0.501 -2.348
H 0.611 1.030 -0.724

Product (Å), 3 kcal/mol from the start
N 1.595 -0.846 1.900
P 0.614 0.420 1.331
C -0.445 -0.504 0.130
C -1.293 0.450 -0.646
C -1.103 0.675 -1.938
F -1.850 1.558 -2.619
H 1.990 -0.700 2.813
H 2.258 -1.279 1.277
H -1.063 -1.184 0.717
H 0.172 -1.108 -0.536
H -2.065 1.006 -0.130
H -0.363 0.190 -2.560
H 1.423 1.020 0.331

Bond lengths, start to saddle to product (Å; atoms in order): P2–C4 1.85, 2.37, 2.75; C5–H13 1.09, 1.39, 3.41; P2–H13 2.93, 1.72, 1.42